Computed reactions, easiest found (gas phase, no zero-point energy; reactants and products apart; closed-shell steps only; from a machine-learned potential)

CC(CF)C[SiH2]F
  C=C(C)C[SiH2]F.F   barrier 63.5 ± 0.5 kcal/mol, reaction energy 10.1 ± 0.5 kcal/mol
  CC(C)C[SiH](F)F   barrier 64.4 ± 0.5 kcal/mol, reaction energy -57.7 ± 0.5 kcal/mol
  CC1CC1.F[SiH2]F   barrier 65.9 ± 0.5 kcal/mol, reaction energy -16.7 ± 0.5 kcal/mol
  CC(C)(F)C[SiH2]F   barrier 80.3 ± 0.6 kcal/mol, reaction energy -7.0 ± 0.5 kcal/mol
  F.F[SiH2]CC1CC1   barrier 86.5 ± 0.5 kcal/mol, reaction energy 20.0 ± 0.5 kcal/mol
  CCC(F)C[SiH2]F   barrier 90.1 ± 0.5 kcal/mol, reaction energy -3.0 ± 0.5 kcal/mol
  C=CC[SiH2]F.CF   barrier 91.5 ± 2.1 kcal/mol, reaction energy 26.7 ± 0.5 kcal/mol
C=C=NOCN(C)CO
  CC#N.CN(C=O)CO   barrier 19.9 ± 0.7 kcal/mol, reaction energy -74.8 ± 0.6 kcal/mol
  C=C=NOCNC.C=O   barrier 43.1 ± 0.6 kcal/mol, reaction energy 17.7 ± 0.6 kcal/mol
C=C1CC1N=O.N/C(Cl)=C\P
  C[C@]1([C@@](N)(Cl)C=P)C[C@@H]1N=O   barrier 26.1 ± 0.8 kcal/mol, reaction energy -35.1 ± 0.8 kcal/mol
  C[C@]1([C@@H](P)C(=N)Cl)C[C@@H]1N=O   barrier 32.1 ± 0.8 kcal/mol, reaction energy -39.5 ± 0.8 kcal/mol
  N=C(Cl)[C@H](P)C[C@H]1C[C@@H]1N=O   barrier 32.7 ± 0.8 kcal/mol, reaction energy -40.3 ± 0.8 kcal/mol
  C[C@]1([C@H](P)C(=N)Cl)C[C@H]1N=O   barrier 32.9 ± 0.8 kcal/mol, reaction energy -40.4 ± 0.8 kcal/mol
CC1=C(C)C(C)(CCl)C1
  C=C(C)/C(C)=C(/C)CCl   barrier 37.5 ± 0.6 kcal/mol, reaction energy -1.1 ± 0.6 kcal/mol
  C=C=C(C)C(C)(C)CCl   barrier 85.4 ± 2.1 kcal/mol, reaction energy 11.0 ± 0.6 kcal/mol
  C.CC1=C(C)C(CCl)=C1   barrier 97.4 ± 2.1 kcal/mol, reaction energy 56.1 ± 0.6 kcal/mol
CC[C@H](N)[C@@H](CC)OC
  CC[C-](OC)C([NH3+])CC   barrier 73.6 ± 0.6 kcal/mol, reaction energy 72.0 ± 0.6 kcal/mol
  CC.CCC(C=N)OC   barrier 102.0 ± 0.6 kcal/mol, reaction energy 18.2 ± 0.6 kcal/mol
  CCC=N.CCCOC   barrier 105.3 ± 0.6 kcal/mol, reaction energy 19.6 ± 0.6 kcal/mol
  C/C=C/N.CCCOC   barrier 112.5 ± 0.7 kcal/mol, reaction energy 21.8 ± 0.6 kcal/mol
  CC.CC/C(N)=C\OC   barrier 116.9 ± 0.7 kcal/mol, reaction energy 20.5 ± 0.6 kcal/mol
CC/C(CSS)=N\C=S
  C/C=C(CSS)\N=C/S   barrier 27.0 ± 0.6 kcal/mol, reaction energy 1.9 ± 0.6 kcal/mol
C/N=N\C(Br)=N\C
  C=N/N=C(/Br)NC   barrier 32.7 ± 0.5 kcal/mol, reaction energy -15.0 ± 0.5 kcal/mol
CP/C(=N\NCN)N(O)C=S
  C=N/N=C(\PC)N(O)C=S.N   barrier 46.7 ± 0.8 kcal/mol, reaction energy 11.0 ± 0.8 kcal/mol
  CP1/C(=N\NCN)[NH+](O)C1[S-]   barrier 68.6 ± 0.8 kcal/mol, reaction energy 22.1 ± 0.8 kcal/mol
  CPC(CN)(N=N)N(O)C=S   barrier 71.8 ± 2.7 kcal/mol, reaction energy 8.5 ± 0.8 kcal/mol
  CP/C(N=C=S)=N\NCN.O   barrier 80.1 ± 0.8 kcal/mol, reaction energy -30.3 ± 0.8 kcal/mol
  CP/C=N\NCN.O=NC=S   barrier 118.0 ± 0.8 kcal/mol, reaction energy 47.2 ± 2.1 kcal/mol